Computed reactant, transition state and product (gas phase, electronic energies; machine-learned potential, ±1 kcal/mol)

C/C=C\c1ccncc1.O=P([O-])(O)O → CCC(OP(=O)([O-])O)c1ccncc1 (addition)

25
reactant, positions in Å
C 0.97 0.55 0.36
C 1.96 -0.13 0.95
C 1.89 -0.99 2.18
C -0.42 0.63 0.81
C -0.80 0.72 2.16
C -2.14 0.82 2.49
N -3.13 0.84 1.59
C -2.77 0.76 0.31
C -1.45 0.67 -0.13
H 1.17 1.03 -0.59
H 2.93 -0.08 0.47
H 0.87 -1.29 2.40
H 2.29 -0.48 3.05
H 2.48 -1.89 2.03
H -0.05 0.74 2.94
H -2.44 0.90 3.53
H -3.57 0.78 -0.41
H -1.23 0.63 -1.19
O 1.13 -0.52 -4.80
P 0.73 -0.17 -3.42
O 1.10 1.07 -2.70
O -0.91 -0.25 -3.36
O 1.16 -1.43 -2.47
H -1.18 -0.78 -4.11
H 1.22 -1.10 -1.57

25
transition state, 63.7 kcal/mol above the reactant
C 0.87 0.47 0.13
C 1.92 -0.45 0.59
C 1.54 -1.73 1.30
C -0.55 0.24 0.52
C -1.13 1.05 1.50
C -2.42 0.78 1.93
N -3.18 -0.21 1.46
C -2.61 -0.98 0.51
C -1.33 -0.80 0.02
H 1.14 1.52 0.15
H 2.75 0.08 1.05
H 1.00 -1.60 2.24
H 2.44 -2.30 1.52
H 0.92 -2.38 0.68
H -0.57 1.88 1.92
H -2.88 1.41 2.68
H -3.23 -1.78 0.13
H -0.95 -1.44 -0.76
O 1.66 0.75 -3.80
P 1.12 1.41 -2.60
O 1.71 2.54 -1.88
O -0.46 1.71 -2.80
O 0.97 0.14 -1.46
H -0.78 1.11 -3.48
H 1.86 -0.40 -1.05

25
product, -8.6 kcal/mol relative to the reactant
C 0.52 0.56 -0.19
C 1.74 0.12 0.62
C 1.81 -1.39 0.80
C -0.77 0.20 0.50
C -1.10 0.76 1.74
C -2.28 0.39 2.37
N -3.15 -0.50 1.87
C -2.82 -1.03 0.68
C -1.67 -0.72 -0.03
H 0.56 1.65 -0.29
H 1.71 0.61 1.60
H 0.95 -1.78 1.35
H 2.71 -1.67 1.35
H 1.84 -1.88 -0.17
H -0.45 1.49 2.20
H -2.55 0.82 3.32
H -3.53 -1.75 0.28
H -1.46 -1.17 -0.98
O 1.22 -0.08 -3.85
P 1.25 0.81 -2.68
O 2.46 1.47 -2.13
O 0.14 2.00 -2.90
O 0.54 -0.04 -1.47
H -0.47 1.66 -3.56
H 2.61 0.49 0.08

Bond lengths, start to saddle to product (Å; atoms in order): O23–H25 0.96, 1.11, 2.64; C1–O23 3.46, 1.63, 1.41; C2–H25 2.80, 1.64, 1.09